Easiest reactions found, calculated (electronic energies, gas phase; closed-shell steps only)

reaction, barrier, reaction energy (eV)
[SiH3]/C(=C/CCl)C1CC1 -> CC/C=C([SiH3])/C=C\Cl | 2.70 ± 0.03 | -0.30 ± 0.02
N#C/C(=C\c1cccs1)C1CC1 -> C=C(C)/C(C#N)=C/c1cccs1 | 3.11 ± 0.09 | -0.52 ± 0.04